[1,3] hydrogen shift, calculated reaction energy and barrier (gas phase, electronic energies; closed-shell steps only)

(reaction energy, barrier; kcal/mol)
O=C(O)C1COCO1 → OC(O)=C1COCO1: 25.6 ± 0.3, 75.7 ± 0.3
C=C(C)/N=C(/N)F → C=C(C)NC(=N)F: -2.4 ± 0.5, 48.6 ± 0.5
COC(C=[N+]([O-])[O-])OC(F)(F)F → COC([C]N([O-])O)OC(F)(F)F: 31.3 ± 0.8, 50.5 ± 0.8
B/C(=C/C[SiH2]CC)CC=C=C → B/C(=C\C=C=C)CC[SiH2]CC: -2.1 ± 0.8, 79.5 ± 0.8
CC1=[O+]COC1 → CC1COC=[O+]1: -13.4 ± 0.2, 64.7 ± 0.3
CC1=C(O)NCB1CCl → CC1B(CCl)CNC1=O: -5.0 ± 0.6, 59.5 ± 0.6